Easiest reactions found, calculated (electronic energies, gas phase; products apart; closed-shell steps only; machine-learned potential)

Start: OCCC(OC(F)(F)F)c1ccccc1
  FC(F)(F)O[C@H]1CCO[C@]12C=CC=CC2   barrier 72.7 ± 1.1 kcal/mol   energy change 25.4 ± 1.1 kcal/mol
  FC(F)(F)O[C@H]1CCO[C@H]2C=CC=C[C@@H]21   barrier 82.2 ± 1.1 kcal/mol   energy change 21.4 ± 1.1 kcal/mol

Start: O=C(O)C(F)c1ccccc1
  F/C=C1\C=CC=CC1.O=C=O   barrier 56.1 ± 0.8 kcal/mol   energy change 23.4 ± 0.8 kcal/mol  (loss of carbon dioxide)
  F/C=C1/C=CC=CC1.O=C=O   barrier 57.6 ± 0.8 kcal/mol   energy change 21.5 ± 0.8 kcal/mol  (loss of carbon dioxide)
  O=C(O)[C@]1(F)[C@H]2C=CC=C[C@H]21   barrier 76.8 ± 2.1 kcal/mol   energy change 33.9 ± 0.8 kcal/mol
  FCc1ccccc1.O=C=O   barrier 77.5 ± 0.8 kcal/mol   energy change -7.3 ± 0.8 kcal/mol  (loss of carbon dioxide)
  O=C1O[C@H]2CC=CC=C2[C@H]1F   barrier 80.3 ± 0.8 kcal/mol   energy change 28.5 ± 0.8 kcal/mol
  O=C1O[C@H]2C=CC=C[C@@H]2[C@@H]1F   barrier 84.8 ± 0.8 kcal/mol   energy change 33.8 ± 0.8 kcal/mol

Start: NC(=O)C(O)c1ccccc1
  N.O=Cc1ccccc1.[C-]#[O+]   barrier 58.2 ± 0.8 kcal/mol   energy change 27.9 ± 0.8 kcal/mol
  N[C@H]1O[C@]1(O)c1ccccc1   barrier 83.2 ± 0.8 kcal/mol   energy change 31.6 ± 0.8 kcal/mol
  NC(=O)C=O.c1ccccc1   barrier 87.5 ± 0.8 kcal/mol   energy change 19.7 ± 0.8 kcal/mol
  N=C=O.OCc1ccccc1   barrier 89.2 ± 0.8 kcal/mol   energy change 20.7 ± 0.8 kcal/mol  (loss of isocyanic acid)
  O=C1N[C@H]2C=CCC=C2[C@H]1O   barrier 91.3 ± 0.8 kcal/mol   energy change 26.4 ± 0.8 kcal/mol

Start: FC(F)(F)C([SiH3])c1ccccc1
  FC(F)(F)C1[SiH2]C12C=CCC=C2   barrier 64.0 ± 0.9 kcal/mol   energy change 42.7 ± 0.9 kcal/mol
  F.FC(F)=C([SiH3])c1ccccc1   barrier 69.4 ± 0.8 kcal/mol   energy change 27.2 ± 0.8 kcal/mol  (loss of hydrogen fluoride)
  FC(F)(F)C=C1C=CC([SiH3])C=C1   barrier 86.6 ± 0.8 kcal/mol   energy change 27.0 ± 0.8 kcal/mol  ([1,5] shift of a group)
  FC(F)(F)C([SiH3])C1=C=CC=CC1   barrier 110.6 ± 0.9 kcal/mol   energy change 75.3 ± 0.9 kcal/mol  ([1,5] hydrogen shift)